Calculated reactions (electronic energies, gas phase; relative to separate molecules; ±0.6 kcal/mol)

Reactions of CCC1=C=C(Br)OCN1
  CCC(=C=C=O)NCBr   barrier 17 kcal/mol
  C=O.CCC(=N)C#CBr   barrier 32 kcal/mol
  CCC(=C=CBr)NC=O   barrier 50 kcal/mol


Reactions of NC1CN1C(N)(N)Br
  NC(=[NH2+])N1CC1N.[Br-]   barrier 2 kcal/mol
  N=CCNC(N)(N)Br   barrier 66 kcal/mol
  N.N=C(Br)N1CC1N   barrier 71 kcal/mol


Reactions of FC1=CNO1.O=CSC#CBr
  O=CS/C(=C\Br)C1(F)C=NO1   barrier 22 kcal/mol